Calculated relative energies of isomers, eV (gas phase, electronic energies; best shapes found; ±0.02 eV)

CC1=CC=NC(=N)C1 < CC1=C=CNC(=N)C1 < CC1=C=CN=C(N)C1 < C[C@H]1C2=CNC(=N)[C@@H]21 < CC1=C2CN2C(=N)C1 < CC1=C=C[NH2+]C([NH-])=C1
0.00, 1.76, 1.85, 2.00, 2.39, 3.10